Isomers, calculated energies in kcal/mol (electronic energies, gas phase; best shapes found; machine-learned potential, ±0.6 kcal/mol)

C=C(C)C(S)C(=C)F  0
CC1=CCC1(F)CS  2
C[C@]12CC[C@@]1(F)[C@@H]2S  13

---

CC[C@H]1CCC[C@H](CBr)C1  0
CC[C@H]1CCC[C@H](Br)CC1  4
C/C=C/CCC(Br)CCC  17